Reactions found by calculation (gas phase, electronic energies; products in contact; machine-learned potential)

N#Cc1ccc(C[O-:1])[cH:2]c1>>N#Cc1ccc(C[OH:1])[c-:2]c1
broken C2-H3; formed O1-H3
Ea = 16 ± 1 kcal/mol, ΔE 12 ± 1 kcal/mol

N#Cc1ccc([CH2:1][O-:2])cc1>>N#Cc1ccc([CH-:1][OH:2])cc1
broken C1-H3; formed O2-H3
Ea = 43 ± 1 kcal/mol, ΔE 0 ± 1 kcal/mol

N#Cc1cc[c:3]([CH2:1][O-:2])[cH:4]c1>>N#CC(/C=[CH:4]\[O-:2])=C/C=[C:3]=[CH2:1]
broken C1-O2, C3-C4; formed O2-C4
Ea = 90 ± 1 kcal/mol, ΔE 33 ± 1 kcal/mol

N#C[c:3]1ccc([CH2:1][O-:2])cc1>>N#C[C:3]1([O-:2])C=CC(=[CH2:1])C=C1
broken C1-O2; formed O2-C3
Ea = 100 ± 2 kcal/mol, ΔE 21 ± 1 kcal/mol

---

F[C:3](F)([CH2:1][O-:2])[F:4]>>F[C:3](F)([CH2:1][F:4])[O-:2]
broken C1-O2, C3-F4; formed C1-F4, O2-C3
Ea = 37 ± 1 kcal/mol, ΔE -27 ± 1 kcal/mol

[O-][CH2:1][C:2](F)(F)[F:3]>>[O-][CH:1]([CH:2](F)F)[F:3]
broken C1-H4, C2-F3; formed C1-F3, C2-H4
Ea = 53 ± 1 kcal/mol, ΔE -11 ± 1 kcal/mol

FC(F)(F)[CH2:1][O-:2]>>FC(F)(F)[CH-:1][OH:2]
broken C1-H3; formed O2-H3
Ea = 55 ± 1 kcal/mol, ΔE 24 ± 1 kcal/mol

---

O[CH2:2]CC[O-:1]>>O[CH-:2]CC[OH:1]
broken C2-H3; formed O1-H3
Ea = 37 ± 1 kcal/mol, ΔE 36 ± 1 kcal/mol

OC[CH2:2]C[O-:1]>>OC[CH-:2]C[OH:1]
broken C2-H3; formed O1-H3
Ea = 45 ± 1 kcal/mol, ΔE 26 ± 1 kcal/mol

[O-][CH2:1][CH2:2][CH2:3][OH:4]>>O=[CH2:1].[CH2:2]=[CH2:3].[OH-:4]
broken C1-C2, C3-O4
Ea = 53 ± 1 kcal/mol, ΔE 34 ± 1 kcal/mol

---

C([O-:1])[CH2:2][Cl:3]>>C1[O:1][CH2:2]1.[Cl-:3]
broken C2-Cl3; formed O1-C2
Ea = 4 ± 1 kcal/mol, ΔE -14 ± 1 kcal/mol

[O-][CH2:1][CH2:2][Cl:3]>>O=[CH:1][CH3:2].[Cl-:3]
broken C1-H4, C2-Cl3; formed C2-H4
Ea = 17 ± 1 kcal/mol, ΔE -45 ± 1 kcal/mol

Cl[CH2:2]C[O-:1]>>Cl[CH-:2]C[OH:1]
broken C2-H3; formed O1-H3
Ea = 36 ± 1 kcal/mol, ΔE 19 ± 1 kcal/mol

---

O=C(C[O-:1])[O:2][CH3:3]>>O=C(C[O:1][CH3:3])[O-:2]
broken O2-C3; formed O1-C3
Ea = 37 ± 1 kcal/mol, ΔE -28 ± 1 kcal/mol

O=[C:2]([CH2:1][O-])[O:3][CH3:4]>>O=[C:2]=[O:3].O=[CH2:1].[CH3-:4]
broken C1-C2, O3-C4
Ea = 45 ± 2 kcal/mol, ΔE 43 ± 2 kcal/mol

COC(=O)[CH2:1][O-:2]>>CO/C([O-])=[CH:1]\[OH:2]
broken C1-H3; formed O2-H3
Ea = 46 ± 1 kcal/mol, ΔE 4 ± 1 kcal/mol

COC(=O)[CH2:1][O-:2]>>CO/C([O-])=[CH:1]/[OH:2]
broken C1-H3; formed O2-H3
Ea = 46 ± 1 kcal/mol, ΔE 1 ± 1 kcal/mol

---

C[Si](C)(C[O-:1])[CH3:2]>>C[Si](C)(C[OH:1])[CH2-:2]
broken C2-H3; formed O1-H3
Ea = 15 ± 1 kcal/mol, ΔE 8 ± 1 kcal/mol

C[Si](C)(C)[CH2:1][O-:2]>>C[Si](C)(C)[CH-:1][OH:2]
broken C1-H3; formed O2-H3
Ea = 50 ± 1 kcal/mol, ΔE 21 ± 1 kcal/mol

---

C(C[O-:1])=[CH2:2]>>C(C[OH:1])=[CH-:2]
broken C2-H3; formed O1-H3
Ea = 20 ± 1 kcal/mol, ΔE 17 ± 1 kcal/mol

C=[CH:2][CH2:1][O-]>>[CH2-][CH2:2][CH:1]=O
broken C1-H3; formed C2-H3
Ea = 32 ± 1 kcal/mol, ΔE 13 ± 1 kcal/mol

C=[CH:2]C[O-:1]>>C=[C-:2]C[OH:1]
broken C2-H3; formed O1-H3
Ea = 38 ± 1 kcal/mol, ΔE 19 ± 1 kcal/mol

C=C[CH2:1][O-:2]>>[CH2-]/C=[CH:1]/[OH:2]
broken C1-H3; formed O2-H3
Ea = 51 ± 1 kcal/mol, ΔE 18 ± 2 kcal/mol

---

C(C1O[CH2:2]1)[O-:1]>>C(C1O[CH-:2]1)[OH:1]
broken C2-H3; formed O1-H3
Ea = 21 ± 1 kcal/mol, ΔE 18 ± 1 kcal/mol

[O-][CH2:1][CH:2]1C[O:3]1>>O=[CH:1][CH2:2]C[O-:3]
broken C1-H4, C2-O3; formed C2-H4
Ea = 24 ± 1 kcal/mol, ΔE -27 ± 1 kcal/mol

C(C1[CH2:2][O:3]1)[O-:1]>>C1C([O-:3])[CH2:2][O:1]1
broken C2-O3; formed O1-C2
Ea = 31 ± 1 kcal/mol, ΔE -7 ± 1 kcal/mol

[O-][CH2:1][CH:2]1[CH2:3][O:4]1>>O=[CH2:1].[CH:2](=[CH2:3])[O-:4]
broken C1-C2, C3-O4
Ea = 35 ± 2 kcal/mol, ΔE -25 ± 1 kcal/mol

C1O[CH:2]1C[O-:1]>>C1O[C-:2]1C[OH:1]
broken C2-H3; formed O1-H3
Ea = 38 ± 1 kcal/mol, ΔE 21 ± 1 kcal/mol